Calculated reaction energies (gas phase, no zero-point energy; reactants and products apart; closed-shell steps only; ±0.02 eV)

{"reactant": "C=CC(=O)[SiH2]OCC", "reactions_ev": [{"product": "C/C=C1/O[SiH]1OCC", "reaction_energy": -0.36}, {"product": "C=C/C(O)=[SiH]\\OCC", "reaction_energy": 1.3, "type": "[1,3] hydrogen shift"}, {"product": "C/C=C1\\OC(C)O[SiH2]1", "reaction_energy": -0.46}, {"product": "C=C=C(O)[SiH2]OCC", "reaction_energy": 0.79, "type": "[1,3] hydrogen shift"}]}
{"reactant": "C=[N+]=[N-].CC(=O)N=[N+]=[N-]", "reactions_ev": [{"product": "CC1(N=[N+]=[N-])N=NCO1", "reaction_energy": -0.52, "type": "[3+2] cycloaddition"}]}
{"reactant": "C1=CNC1.C=C1NC1=C=O", "reactions_ev": [{"product": "C=C1C2=C([O-])C3CNC3[NH+]12", "reaction_energy": -1.35, "type": "[3+2] cycloaddition"}, {"product": "O=C=C1N=C1CC1CNC1", "reaction_energy": -1.47, "type": "addition"}, {"product": "O=C=C1N[C@@H]1C[C@H]1C=NC1", "reaction_energy": -1.79, "type": "addition"}]}
{"reactant": "CC/C=C(\\N)C(C)C", "reactions_ev": [{"product": "CCCC(=N)C(C)C", "reaction_energy": -0.14, "type": "[1,3] hydrogen shift"}, {"product": "C.C=CC(=N)C(C)C", "reaction_energy": 0.71, "type": "loss of methane"}, {"product": "CC/C=C(\\[NH3+])[C-](C)C", "reaction_energy": 2.94, "type": "[1,3] hydrogen shift"}]}